Easiest reactions found, calculated (electronic energies, gas phase; reactants and products apart; closed-shell steps only; from a machine-learned potential, ±0.03 eV)

CC1S/C1=N/Cl.O=C=C=C(O)Br
1. C[C@@H]1S[C@@]1(NCl)C(=C=O)C(=O)Br; barrier 0.02 eV, ΔE = -2.25 eV
2. C[C@@H]1S[C@@]12OC#C[C@@](O)(Br)N2Cl; barrier 2.02 eV, ΔE = 1.94 eV


C=C(C)[C@@H](CF)[C@](C)(Cl)OC
1. C=C(C)C(=C)C(C)(Cl)OC.F; barrier 2.68 eV, ΔE = 0.51 eV
2. C=C(Cl)OC.CC(C)=CCF; barrier 2.85 eV, ΔE = 1.10 eV
3. C=C(C)[C@H](Cl)[C@@](C)(CF)OC; barrier 2.92 eV, ΔE = 0.20 eV
4. C=C(C)/C(CF)=C(\C)Cl.CO; barrier 3.18 eV, ΔE = 0.81 eV
5. C=C(C)C(CF)C(=C)Cl.CO; barrier 3.22 eV, ΔE = 0.91 eV